Calculated relative energies of isomers, kcal/mol (gas phase, no zero-point energy; best shapes found; machine-learned potential)

isomer,energy
CP(C=O)CCN,0.0
NCCP1CC1O,12.0 ± 0.5
C=P(=CO)CCN,49.9 ± 0.5

isomer,energy
C=C=CC(=O)Br,0.0
O=C1C=C1CBr,22.1 ± 0.4
C=C1C(=O)C1Br,30.9 ± 0.4
C=C=C1OC1Br,46.6 ± 0.4

isomer,energy
C=CC1=CCC2SC2=C1,0.0
C=CC(=C)/C=C1/SC1=C,16.4 ± 0.6
C=CC1C=C2SC2=CC1,19.8 ± 0.6
C=CC1=CC2=C(CC1)S2,21.8 ± 0.6
C=CC1=CCC(S)=C=C1,22.0 ± 0.6
C=CC12C=C1C(=S)CC2,33.5 ± 0.7
C1=C2C=C3SC3(C1)CC2,51.0 ± 0.7

isomer,energy
CN(CCCl)c1ccco1,0.0
C#CCC(=O)N(C)CCCl,13.5 ± 0.7
C#C/C=C(/O)N(C)CCCl,33.6 ± 0.7
C#C/C=C(\[O-])[NH+](C)CCCl,46.6 ± 0.7
CN(CCCl)C1C=C=CO1,73.2 ± 0.7

isomer,energy
CCCN(C)C(C)=O,0.0
CN1CCCC1(C)O,8.7 ± 0.6
CNCCCC(C)=O,13.6 ± 0.6
C=C(O)N(C)CCC,24.1 ± 0.6
C=C([O-])[NH+](C)CCC,37.7 ± 0.6

isomer,energy
CC(=C=O)C(=O)C#CC(=O)S,0.0
CC#COC(=C=C=O)C(=O)S,38.5 ± 0.8
CC#COC(=C=C=O)C(O)=S,41.6 ± 0.8

isomer,energy
O=CC1=C(O)C=CC1,0.0
O=C=C1CC=CC1O,20.9 ± 0.3
O=C=CC/C=C\C=O,29.3 ± 0.3
O=C=C1CC[C@@H]2O[C@H]12,31.8 ± 0.3
O=C/C=C\CC#CO,59.1 ± 0.3

isomer,energy
CC1=CC=C(N)CN1,0.0
CC1=NCC(N)C=C1,2.7 ± 0.6
CC1=CCC(N)C=N1,4.3 ± 0.6
C=C1C=CC(N)CN1,5.7 ± 0.6
CC1=NC[C@@H]2N[C@@H]2C1,14.4 ± 0.6
C[C@@]12C[C@@H]1[C@H](N)C=N2,14.4 ± 0.6
CC1=C[C@@H]2N[C@@H]2CN1,18.8 ± 0.6
C=N/C(C)=C\C=C/N,20.3 ± 0.6

isomer,energy
CC1CCNC(=O)S1,0.0
CC1CCN=C(O)S1,10.9 ± 0.6
CC(S)CCN=C=O,13.3 ± 0.6
C/C=C/CNC(O)=S,17.9 ± 0.6
C=CCCNC(O)=S,18.8 ± 0.6
C/C=C\C/N=C(/O)S,33.7 ± 0.6

isomer,energy
CC1CC(=O)N(C)C1,0.0
CN1CCCCC1=O,1.6 ± 0.6
C=CCC(=O)N(C)C,25.2 ± 0.6
CN(C)C1C=CCO1,42.2 ± 0.6
C=C/C=C(\O)N(C)C,43.1 ± 0.6